[3,3] sigmatropic shift, calculated (gas phase, no zero-point energy; closed-shell steps only)

barrier, reaction energy in eV
CC/C=C/SCC=S → C=CSC(C=S)CC: 0.70 ± 0.02, +0.03 ± 0.02
C=CCN=C=[NH+][B-](F)(F)F → C=CC[NH+](C#N)[B-](F)(F)F: 1.24 ± 0.03, -0.03 ± 0.03
C=NNC(C)C(=C)CC → C/C=C(/CC)CCN=N: 1.46 ± 0.03, -0.07 ± 0.03
C=COC(C)(C=N)/C=N/C → C/C(C=N)=C/N(C)CC=O: 1.60 ± 0.03, -0.40 ± 0.03
C=C1OCC2=NCCC1N2 → C=C1NC2CCN1CC2=O: 1.67 ± 0.09, -0.86 ± 0.03
N#CC(=O)C1C=C1 → O=C=C=NC1C=C1: 2.13 ± 0.02, +1.99 ± 0.02
C#CC(=C=O)CN=C → C#CC#COCN=C: 2.18 ± 0.03, +1.45 ± 0.02
C#CC(CC=O)C(C)C → C=COC=C=CC(C)C: 2.20 ± 0.02, +0.74 ± 0.02
C#CCCC(=O)OC(=O)CC(N)=O → C=C=COC(=C)OC(=O)CC(N)=O: 2.50 ± 0.04, +1.35 ± 0.04
C#CCCC(=O)OC(C)=O → C=C=COC(=C)OC(C)=O: 2.54 ± 0.02, +1.38 ± 0.02
C#CCCC(=O)OC(=O)CCO → C=C=COC(=C)OC(=O)CCO: 2.69 ± 0.02, +1.31 ± 0.02
C#C/C(=C\C)C(=C)C(C)=O → C=C=C(C)OC=C=C=CC: 2.95 ± 0.02, +2.00 ± 0.02